[4+2] cycloaddition, calculated barrier (gas phase, electronic energies; relative to separate molecules; ±0.8 kcal/mol)

barrier in kcal/mol
C=C(F)C1=CC1.O=C1PCC1=S → O=C1PC[C@@]12CC(F)=C1C[C@H]1S2: 4.2
C=C(F)C1=CC1.O=C1PCC1=S → O=C1PC[C@@]12SCC(F)=C1C[C@@H]12: 5.7
C#CP1CC1=C.C=NC#CC#N → C=C1CP1C1=CC(C#N)=C=NC1: 21.2
C/C=C/C=C=O.CCC/C=C/P → CCC[C@@H]1C(=O)C=C[C@@H](C)[C@H]1P: 22.1
C=C(F)N=C=O.C=CC(P)CC → CC[C@@H](P)[C@H]1CCC(F)=NC1=O: 25.1
C#CC=C(N)N.C=C(P)CCO → NC1(N)C=C=CCC1(P)CCO: 28.6
C=C(Br)C#CS.C=C1CN1 → SC1=C=C(Br)CC2(CN2)C1: 28.9
C=C(F)N=C=O.C=CC(P)CC → CC[C@@H](P)[C@@H]1CCC(F)=NC1=O: 29.4
C=C(C)C(C)=N.C=NSC#CC → C=NSC1=C(C)NC(C)=C(C)C1: 30.7
C#CC(N)SN.N=C/C(O)=C\F → NS[C@@H](N)C1=CNC=C(O)[C@@H]1F: 30.9
C#CC=C(N)N.C=C(P)CCO → NC1(N)C=C=CC(P)(CCO)C1: 37.2
C=C1CC=C1O.CC(=O)/C=N\N → C[C@@]1(/C=N\N)OCC2=C(O)[C@H]1C2: 38.6